Calculated relative energies of isomers, kJ/mol (gas phase, electronic energies; best shapes found)

C[Si](C)(C)C1=CCC(O)(C(N)=O)O1 < C[Si](C)(C)C(=O)CCC(=O)C(N)=O < C[Si](C)(C)/C(O)=C/CC(=O)C(N)=O < C[Si](C)(C)C(=O)CCC(=O)C(=N)O < C[Si](C)(C)C(=O)CCC1(O)OC1=N < C[Si](C)(C)C(=O)CCC1(O)NC1=O
0, 3 ± 4, 8 ± 4, 58 ± 4, 180 ± 4, 187 ± 4

CC(=O)C(=C=O)C(C)C < C/C(O)=C1/C(=O)CC1C < CC(=O)C1=C(O)CC1C < C=C(O)/C(=C/C)C(C)=O
0, 27 ± 2, 40 ± 2, 53 ± 2

BCN(CC)CC < BC(C)N(C)CC < [BH3-]C/C=[N+](\C)CC
0, 8 ± 2, 25 ± 2

CC(=O)C(N)=C=C=N < CC(=O)C(=N)C#CN < CC1(O)C(N)=C1C#N < CC1(O)C(=N)C1=C=N
0, 22 ± 2, 33 ± 2, 147 ± 2

C[C@](O)(Cl)[C@@](C)([SiH3])C=N < C[C@@]1(Cl)ONC[C@]1(C)[SiH3] < C=NO[C@@](C)(Cl)[C@@H](C)[SiH3] < C=C(Cl)C(C)([SiH3])CNO
0, 110 ± 3, 147 ± 3, 186 ± 3

COC1=CC(C)=CSC1 < COC1=CSCC(C)=C1 < C=C1C=C(OC)CSC1 < C=C(C)/C=C(\C=S)OC < COC1=CC(C)C=[S+][CH-]1 < C=[O+][C-]1C=C(C)CSC1
0, 9 ± 3, 13 ± 3, 95 ± 3, 133 ± 3, 192 ± 9